Computed reactions, easiest found (gas phase, no zero-point energy; relative to separate molecules; ±3 kJ/mol)

# C/N=N\CS.CC1=C2O[Si]12C

| product | barrier (kJ/mol) | reaction energy (kJ/mol) | kind |
|---|---|---|---|
| C/[Si-]=[O+]/C=C(\C)N(C)/N=C\S | 182 | -248 |  |